Loss of carbon monoxide, calculated (gas phase, no zero-point energy; products apart; closed-shell steps only)

barrier, reaction energy in kcal/mol
- CNCC([SiH2]O)C(=O)F → CNCC(F)[SiH2]O.[C-]#[O+]: 97.9 ± 0.7, 27.8 ± 0.6
- NC(Br)(C=O)C=O → N/C(Br)=C/O.[C-]#[O+]: 47.6 ± 0.5, 11.3 ± 0.5
- O=NC(S)C(=O)C(=O)Br → O=NC(S)C(=O)Br.[C-]#[O+]: 27.7 ± 0.6, -1.3 ± 0.6
- O=C(Cl)/C(Br)=N\OC1[SiH2]S1 → Cl/C(Br)=N\OC1[SiH2]S1.[C-]#[O+]: 56.8 ± 0.7, 5.8 ± 0.7
- N[C@@]12C[C@]1(F)OC2=O → C=C(N)C(=O)F.[C-]#[O+]: 43.8 ± 0.6, -35.0 ± 0.6
- CC(C=C=O)CCN → CC1CCNC1.[C-]#[O+]: 64.7 ± 2.1, -8.5 ± 0.6
- C=C(CC)CCC(=O)F → C=C(CC)CCF.[C-]#[O+]: 94.3 ± 0.6, 21.3 ± 0.6
- CC1(F)COC1=O → CC(F)C=O.[C-]#[O+]: 73.2 ± 0.5, 5.5 ± 0.5
- CS[SiH](F)C(C)=O → CS[SiH](C)F.[C-]#[O+]: 50.9 ± 0.6, -7.5 ± 0.5
- COC1CC(C(=O)F)=C1Cl → COC1CC(F)=C1Cl.[C-]#[O+]: 70.8 ± 0.7, 19.8 ± 0.7